Easiest reactions found, calculated (gas phase, no zero-point energy; relative to separate molecules; ±4 kJ/mol)

{"reactant": "N=C(O)OC=S.S=C(Br)C1CS1", "reactions_kj_mol": [{"product": "N=C(O)OC(S)S/C(Br)=C1\\CS1", "barrier": 104, "reaction_energy": -22, "type": "addition"}, {"product": "O=C(NS[C@H](Br)[C@H]1CS1)OC=S", "barrier": 133, "reaction_energy": -112, "type": "addition"}, {"product": "O=C(NS[C@H](Br)[C@@H]1CS1)OC=S", "barrier": 135, "reaction_energy": -110, "type": "addition"}, {"product": "NC(O)(OC=S)S/C(Br)=C1\\CS1", "barrier": 144, "reaction_energy": -11, "type": "addition"}]}